Reactions found by calculation (gas phase, electronic energies; products apart; ±0.6 kcal/mol)

reactant: COC/C(=C/[CH2:2][S:3]C)[NH2:1]
product: COCC(C=[CH2:2])=[NH:1].C[SH:3]
bonds: broken N1–H4, C2–S3; formed S3–H4
reaction energy: 23 kcal/mol
barrier: 36 kcal/mol

reactant: COC/[C:1](N)=C/[CH2:2][S:3][CH3:4]
product: COC[CH:1](N)C=[CH2:2].[S:3]=[CH2:4]
bonds: broken C2–S3, C4–H5; formed C1–H5
reaction energy: 34 kcal/mol
barrier: 52 kcal/mol

reactant: CSC/[CH:4]=C(\N)[CH2:3][O:2][CH3:1]
product: CSC[CH2:4]C(N)=[CH2:3].[CH2:1]=[O:2]
bonds: broken C1–H5, O2–C3; formed C4–H5
reaction energy: 12 kcal/mol
barrier: 56 kcal/mol

reactant: COC/[C:1](N)=[CH:2]/CS[CH3:3]
product: COC[C:1]1(N)[CH2:2]CS[CH2:3]1
bonds: broken C3–H4; formed C1–C3, C2–H4
reaction energy: -15 kcal/mol
barrier: 67 kcal/mol

reactant: COC/C([NH2:1])=[CH:2]/CSC
product: COCC(=[NH:1])[CH2:2]CSC
bonds: broken N1–H3; formed C2–H3
reaction energy: 0 kcal/mol
barrier: 80 kcal/mol